Calculated reaction energies (gas phase, electronic energies; products apart; ±0.6 kcal/mol)

reactant: O[SiH2]/C(=C/[CH2:2][SH:3])[CH3:1]
product: O[SiH2]C(C=[CH2:2])=[CH2:1].[SH2:3]
bonds: broken C1–H4, C2–S3; formed S3–H4
reaction energy: 19 kcal/mol

reactant: C/[C:1]([SiH2]O)=[CH:2]\C[SH:3]
product: C[C@H:1]([SiH2]O)[C@@H:2]1C[S:3]1
bonds: broken S3–H4; formed C1–H4, C2–S3
reaction energy: -3 kcal/mol

reactant: C/[C:1]([SiH2][OH:3])=[CH:2]\CS
product: C[C:1]1([CH2:2]CS)[SiH2][O:3]1
bonds: broken O3–H4; formed C1–O3, C2–H4
reaction energy: 29 kcal/mol

reactant: C[C@](S)(CO)[C@H:2]([NH:1]C)[OH:3]
product: CC(S)(CO)[CH:2]=[O:3].C[NH2:1]
bonds: broken N1–C2, O3–H4; formed N1–H4
reaction energy: 16 kcal/mol

reactant: C[C@](S)(CO)[C@H:2]([NH:1]C)[OH:3]
product: CC(S)(CO)/[CH:2]=[N:1]/C.[OH2:3]
bonds: broken N1–H4, C2–O3; formed O3–H4
reaction energy: 9 kcal/mol

reactant: C[C@](S)(CO)[C@H:2]([NH:1]C)[OH:3]
product: CC(S)(CO)/[CH:2]=[N:1]\C.[OH2:3]
bonds: broken N1–H4, C2–O3; formed O3–H4
reaction energy: 18 kcal/mol

reactant: CCC1(N(C)C([OH:1])=[S:2])CC1
product: CCC1(N(C)C(=[O:1])[SH:2])CC1
bonds: broken O1–H3; formed S2–H3
reaction energy: 0 kcal/mol

reactant: CCC1([N:1](C)[C:2](=S)[OH:3])CC1
product: CCC1([NH:1]C)CC1.S=[C:2]=[O:3]
bonds: broken N1–C2, O3–H4; formed N1–H4
reaction energy: 5 kcal/mol

reactant: CC[C:1]1([N:2](C)C(O)=[S:3])[CH2:4][CH2:5]1
product: CC[C:1]([CH2:4][S:3]/C(O)=[N:2]/C)=[CH2:5]
bonds: broken C1–N2, C4–C5; formed S3–C4
reaction energy: 7 kcal/mol

reactant: CC[C:1]1([N:2](C)[C:3](O)=S)C[CH2:4]1
product: CC/[C:1](C[CH2:4][C:3](O)=S)=[N:2]/C
bonds: broken C1–C4, N2–C3; formed C3–C4
reaction energy: -1 kcal/mol

reactant: CC[C:1]1([N:2](C)C(O)=[S:3])C[CH2:4]1
product: C/[N:2]=C(/O)[SH:3].CC[C:1]1=[CH:4]C1
bonds: broken C1–N2, C4–H5; formed S3–H5
reaction energy: 58 kcal/mol

reactant: CC[C:1]1([N:2](C)C(O)=[S:3])CC1
product: CC[C:1]1([S:3]/C(O)=[N:2]/C)CC1
bonds: broken C1–N2; formed C1–S3
reaction energy: 15 kcal/mol

reactant: C1=CC2=C1[NH:1][NH:2]2
product: C1=CC(=[NH:2])C1=[NH:1]
bonds: broken N1–N2
reaction energy: -103 kcal/mol

reactant: C1=C[C:2]2=C1N[NH:1]2
product: C1=C[CH:2]2[C-]1[NH+]=[N:1]2
bonds: broken N1–H3; formed C2–H3
reaction energy: -28 kcal/mol

reactant: C1=[CH:1][C:4]2=[C:2]1[NH:3]N2
product: C1=[C:2]2[CH:1]1[C:4]21N[NH:3]1
bonds: broken C2–N3; formed C1–C2, N3–C4
reaction energy: -8 kcal/mol

reactant: C1=[CH:1]C2=C1N[NH:2]2
product: C1=C2N[N:2]=C2[CH2:1]1
bonds: broken N2–H3; formed C1–H3
reaction energy: -12 kcal/mol